Isomers by computed energy, kcal/mol (electronic energies, gas phase; best shapes found; ±0.6 kcal/mol)

isomer,energy
CC1CC(F)(F)C(=N)O1,0.0
C[C@@H]1C[C@]1(F)C(=O)NF,62.7
CC1CC(F)=C(NF)O1,69.6

---

isomer,energy
C=C1OCOC1(C)Cl,0.0
C=C(Cl)C(=C)OCO,13.7
OCOC1=C(Cl)CC1,21.3

---

isomer,energy
CC(=O)NCS(=O)(=O)O,0.0
C/C(O)=N/CS(=O)(=O)O,15.7
CC1(O)NCS(=O)(=O)O1,17.6
CC(=O)NC=S(=O)(O)O,47.1
CC1(O)NC=S(=O)(O)O1,68.5

---

isomer,energy
C=C/C=C(\N=C)C(C)=O,0.0
C/C=C1/CN=C1C(C)=O,4.5
CC#C/C(=N\C)C(C)=O,10.2
C=NC(=C=CC)C(C)=O,15.3
C#[N+]C(/C=C\C)=C(/C)[O-],23.8
C/N=C(/C(C)=O)C1=CC1,33.1

---

isomer,energy
C=C(C=O)OC(=O)/C=C(/C)O,0.0
C/C(O)=C/C(=O)OC1=COC1,29.5
C[C@@](O)(C=C=O)[C@H]1OCC1=O,35.3
C/C(O)=C/C(=O)OC1[C]OC1,77.3

---

isomer,energy
Cl/C=N/COP1CN1,0.0
Cl/C=N\COP1CN1,1.5
ClCNCOP1=CN=1,3.0
ClCN1COP2CN12,11.7
ClN1COP2CN2C1,18.6
ClC[NH+]1COP2[CH-]N12,75.8